Calculated reaction path (gas phase, electronic energies; ±0.03 eV)

C=C(NP)/C(S)=N\SC → C=C(NP)C(=S)NSC ([1,3] hydrogen shift)

18
reactant, positions in Å
C -0.6 0.6 1.6
C 0.3 0.8 0.7
N 0.9 2.0 0.4
P 0.6 3.5 1.1
C 0.9 -0.4 -0.1
S 2.7 -0.3 -0.2
N 0.3 -1.3 -0.7
S -1.4 -1.5 -0.6
C -1.5 -2.8 -1.8
H -1.0 1.4 2.1
H -1.0 -0.4 1.8
H 1.5 2.0 -0.4
H 0.6 3.1 2.5
H -0.9 3.5 1.1
H 2.7 -1.4 -1.1
H -0.9 -3.7 -1.5
H -1.2 -2.5 -2.8
H -2.6 -3.1 -1.8

18
transition state, 1.17 eV above the reactant
C -0.7 0.7 1.5
C 0.3 0.9 0.7
N 0.9 2.1 0.4
P 0.5 3.6 1.1
C 1.0 -0.2 -0.1
S 2.6 -0.4 -0.4
N 0.4 -1.3 -0.5
S -1.3 -1.7 -0.5
C -1.2 -2.9 -1.8
H -1.2 1.5 2.0
H -1.1 -0.3 1.6
H 1.7 2.1 -0.2
H 0.4 3.2 2.5
H -0.9 3.6 0.9
H 1.6 -1.6 -0.9
H -0.5 -3.7 -1.6
H -0.9 -2.4 -2.8
H -2.2 -3.3 -1.9

18
product, -0.27 eV relative to the reactant
C -0.5 0.5 1.6
C 0.4 0.5 0.7
N 0.9 1.6 -0.0
P 0.4 3.2 0.3
C 1.1 -0.8 0.3
S 2.7 -0.7 -0.0
N 0.4 -1.9 0.3
S -1.2 -2.2 -0.1
C -1.2 -1.7 -1.8
H -1.0 1.4 1.9
H -0.8 -0.4 2.1
H 1.7 1.5 -0.5
H 0.4 3.2 1.7
H -1.0 3.1 0.2
H 1.0 -2.7 0.1
H -0.6 -2.4 -2.4
H -1.0 -0.7 -2.0
H -2.3 -1.9 -2.2

Changing bonds at start, saddle and product (Å; atoms numbered as listed): S6–H15 1.34, 1.66, 2.61; N7–H15 2.47, 1.36, 1.01